Calculated reactions (gas phase, electronic energies; products apart; closed-shell steps only; from a machine-learned potential)

C#C/C(=C(\N(C)C)[S:2][CH3:3])[NH2:1] → C#CC(C(N(C)C)=[S:2])=[NH:1].[CH4:3] (loss of methane): broken N1-H4, S2-C3; formed C3-H4; barrier 56.3 ± 2.1 kcal/mol   ΔE = +2.7 ± 0.7 kcal/mol

CS/[C:2](=C(\N)C#[CH:1])N(C)[CH3:3] → CS[CH:2]1C(N)=C=[CH:1][CH2:3]N1C (rearrangement): broken C3-H4; formed C1-C3, C2-H4; barrier 76.6 ± 2.1 kcal/mol   ΔE = +5.9 ± 0.7 kcal/mol

---

C/[C:1](F)=[N:2]/[NH2+][BH2-]/[CH:3]=N\[CH:4](C)N → C[C@@:1]1(F)[NH:2][NH2+][BH2-][C@H:3]1/N=[C:4](/C)N (rearrangement): broken C4-H5; formed C1-C3, N2-H5; barrier 55.3 ± 0.8 kcal/mol   ΔE = -22.7 ± 0.8 kcal/mol

---

CC[C@@:1]12[CH2:2][C@:3]1(Cl)[C:4]2(C)C → CC[C:1](=[CH2:2])[C:3](Cl)=[C:4](C)C (rearrangement): broken C1-C4, C2-C3; barrier 43.3 ± 0.6 kcal/mol   ΔE = -26.2 ± 0.6 kcal/mol

CC[C@@:1]12[CH2:2][C@:3]1(Cl)[C:4]2(C)C → CC[C:1]([C:3](Cl)=[CH2:2])=[C:4](C)C (rearrangement): broken C1-C2, C3-C4; barrier 50.0 ± 2.1 kcal/mol   ΔE = -25.1 ± 0.6 kcal/mol

CC[C@@:1]12C[C@:2]1([Cl:3])[C:4]2(C)C → CC[C:1]1=[C:2]([C:4](C)(C)[Cl:3])C1 (rearrangement): broken C1-C4, C2-Cl3; formed Cl3-C4; barrier 50.8 ± 2.1 kcal/mol   ΔE = +1.3 ± 0.6 kcal/mol

C[C:4]1(C)[C@@]2(Cl)C[C@:3]21[CH2:2][CH3:1] → C[C:4](C)(C1(Cl)C[C:3]1=[CH2:2])[CH3:1] (rearrangement): broken C1-C2, C3-C4; formed C1-C4; barrier 88.3 ± 2.1 kcal/mol   ΔE = -6.2 ± 0.6 kcal/mol